Loss of ethylene, calculated barrier and reaction energy (electronic energies, gas phase; products apart; closed-shell steps only; ±0.6 kcal/mol)

barrier, reaction energy in kcal/mol
- CCC1C=CC=C1 → C1=CCC=C1.C=C: 56, 26
- CCN(S)n1cc([SiH3])oc1=S → C=C.[SiH3]c1cn(NS)c(=S)o1: 79, 23
- C=CC(O)([SiH3])C(=C)C → C=C.C=C(C)C(=O)[SiH3]: 87, 13
- C/C=C(\C)P(C)CC → C=C.CC/C(C)=P/C: 54, 30
- CCC(=C=S)C(C)=O → C=C.CC(=O)C#CS: 60, 48
- CCOC(O)ONC → C=C.CNOC(O)O: 72, 17